Easiest reactions found, calculated (gas phase, electronic energies; reactants and products apart; closed-shell steps only)

reactant: CCCSCO.C[C@H]1SC[C@@H]1Cl
product: CCC[S+](CO)CC(Cl)C(C)[S-]
barrier: 245 ± 4 kJ/mol
reaction energy: 68 ± 4 kJ/mol


reactant: C=NO/C(=C\C)CC
product: C#N.CCC(=O)CC
barrier: 98 ± 3 kJ/mol
reaction energy: -165 ± 2 kJ/mol

reactant: C=NO/C(=C\C)CC
product: C=NC(C)C(=O)CC
barrier: 117 ± 9 kJ/mol
reaction energy: -170 ± 2 kJ/mol

reactant: C=NO/C(=C\C)CC
product: C=CC1(CC)ON1C
barrier: 199 ± 2 kJ/mol
reaction energy: 49 ± 2 kJ/mol


reactant: CC#CC(S)(S)SCC
product: CC#CC(=S)S.CCS
barrier: 152 ± 3 kJ/mol
reaction energy: 36 ± 3 kJ/mol

reactant: CC#CC(S)(S)SCC
product: CC=C=C(S)S.CC=S
barrier: 172 ± 3 kJ/mol
reaction energy: 74 ± 3 kJ/mol

reactant: CC#CC(S)(S)SCC
product: CC#CC(=S)SCC.S
barrier: 173 ± 3 kJ/mol
reaction energy: 10 ± 3 kJ/mol


reactant: CC[C@]1(N)CCNO[C@H]1C
product: CC=O.CCC1(N)CCN1
barrier: 235 ± 9 kJ/mol
reaction energy: -20 ± 3 kJ/mol

reactant: CC[C@]1(N)CCNO[C@H]1C
product: CCC1(N)CC[NH+]([O-])C1C
barrier: 255 ± 9 kJ/mol
reaction energy: 44 ± 3 kJ/mol

reactant: CC[C@]1(N)CCNO[C@H]1C
product: CC[C@](N)(CC=N)[C@H](C)O
barrier: 257 ± 9 kJ/mol
reaction energy: -112 ± 3 kJ/mol

reactant: CC[C@]1(N)CCNO[C@H]1C
product: C/C=C1/CCNOC1C.N
barrier: 326 ± 3 kJ/mol
reaction energy: 63 ± 3 kJ/mol

reactant: CC[C@]1(N)CCNO[C@H]1C
product: CCONCCC(=N)CC
barrier: 417 ± 3 kJ/mol
reaction energy: 48 ± 3 kJ/mol